Ring closure (ring of 4), calculated (electronic energies, gas phase; from a machine-learned potential)

(reaction energy, barrier; kcal/mol)
C=CC(C)=C=NCC>>CC/N=C1/CC=C1C  -1 ± 1  37 ± 1
CNC(C)(N=O)SC=S>>CN[C@@]1(C)S[C@H]([S-])[N+]1=O  15 ± 1  28 ± 1
NC(=C=O)/C=C/S>>NC1=CC(S)C1=O  -10 ± 1  19 ± 1
CC=C=N/C(C)=C\N>>C/C=C1/N=C(C)C1N  1 ± 1  50 ± 1
C/C=C(\F)C(F)=C=S>>CC1C(=S)C(F)=C1F  -6 ± 1  22 ± 1
C=N/C(C)=C(\C)C(F)=S>>C=NC1(C)SC(F)=C1C  8 ± 1  26 ± 1
C=C(N)C(=C)N(C)C(=O)O>>CN(C(=O)O)C1=C(N)CC1  4 ± 1  40 ± 1
C=C/C(C)=C(/C)CF>>CC1=CCC1(C)CF  4 ± 1  42 ± 1
C=C=C(O)C(N)N>>C=C1[NH2+]C(N)[C-]1O  42 ± 1  50 ± 1
C=C(/C=C/P)C(=C)CC>>C=C(CC)C1=CC(P)C1  6 ± 1  40 ± 1
C=C=C(CC)/N=N/C=C>>C=C=C(CC)N1CC=N1  12 ± 1  45 ± 1
O=NC1=CCC1=S>>S=C1CC2ON=C12  21 ± 2  45 ± 2